Computed reactions and their energies (gas phase, no zero-point energy; relative to separate molecules; products apart, ions in contact; closed-shell steps only; machine-learned potential)

O[C:1](CCS)=[O:2].[SiH4:3]>>O[CH:1](CCS)[O:2][SiH3:3]
broken Si3–H4; formed C1–H4, O2–Si3
ΔE -95 ± 2 kJ/mol

O=C(CCS)[OH:1].[SiH4:2]>>O=C(CCS)[O:1][SiH3:2].[H:3][H:4]
broken O1–H3, Si2–H4; formed O1–Si2, H3–H4
ΔE -64 ± 2 kJ/mol

O=[C:1](CCS)[OH:2].[SiH4:3]>>O=[CH:1]CCS.[OH:2][SiH3:3]
broken C1–O2, Si3–H4; formed C1–H4, O2–Si3
ΔE -52 ± 2 kJ/mol

O=C(O)CC[SH:1].[SiH4:2]>>O=C(O)CC[S:1][SiH3:2].[H:3][H:4]
broken S1–H3, Si2–H4; formed S1–Si2, H3–H4
ΔE -31 ± 2 kJ/mol

SC[CH:1]=[O:2].[BrH:3]>>SC[CH:1]([OH:2])[Br:3]
broken Br3–H4; formed C1–Br3, O2–H4
ΔE -65 ± 2 kJ/mol

O=[CH:2][CH2:1]S.[BrH:3]>>O=[CH:2][Br:3].S[CH3:1]
broken C1–C2, Br3–H4; formed C1–H4, C2–Br3
ΔE 0 ± 2 kJ/mol

CC(C)C[SH:1].[PH3:2]>>CC(C)C[S:1][PH2:2].[H:3][H:4]
broken S1–H3, P2–H4; formed S1–P2, H3–H4
ΔE 6 ± 2 kJ/mol

CN=[N+]=[N-:3].O=[N+:2]([O-])[CH2:1]S>>CN=[N+]=[N:3][CH2:1]S.O=[N:2][O-]
broken C1–N2; formed C1–N3
ΔE 187 ± 9 kJ/mol

O=[N+](CS)[O-:1].[N-]=[N+]=[N:3][CH3:2]>>O=[N+](CS)[O:1][CH3:2].[N-]=[N+]=[N-:3]
broken C2–N3; formed O1–C2
ΔE 212 ± 9 kJ/mol

C/C=C(/OC)[CH2:1][CH2:2][O:3]CC>>C/C=C(/OC)[CH:1]=[CH2:2].CC[OH:3]
broken C1–H4, C2–O3; formed O3–H4
ΔE 62 ± 2 kJ/mol

C[C:2]#[C:1]CS.[ClH:3]>>C/[CH:2]=[C:1](\CS)[Cl:3]
broken Cl3–H4; formed C1–Cl3, C2–H4
ΔE -122 ± 2 kJ/mol

C[C:2]#[C:1]CS.[ClH:3]>>C/[C:2](=[CH:1]\CS)[Cl:3]
broken Cl3–H4; formed C1–H4, C2–Cl3
ΔE -125 ± 2 kJ/mol

CCOC(/N=C1\[CH2:2][N:3]1C)=[C:1]=O>>CCOC1=N/C(=[N:3]\C)[CH2:2][C:1]1=O
broken C2–N3; formed C1–C2
ΔE -310 ± 3 kJ/mol

CCOC(/N=C1\[CH2:2][N:3]1C)=[C:1]=O>>CCOC1=N/C(=[N:3]/C)[CH2:2][C:1]1=O
broken C2–N3; formed C1–C2
ΔE -300 ± 3 kJ/mol

CN1C/[C:4]1=N\[C:3](=C=O)[O:2][CH2:1]C>>CN1C[CH:4]1N=[C:3]=C=O.C[CH:1]=[O:2]
broken C1–H5, O2–C3; formed C4–H5
ΔE 64 ± 3 kJ/mol

C[C@@H:1]1[C@H:2]2[C@H:3](Cl)[C@@:4]12Br>>C/[CH:1]=[CH:2]\[C:4](Br)=[CH:3]\Cl
broken C1–C4, C2–C3
ΔE -109 ± 2 kJ/mol

C[C@@H:1]1[C@H:2]2[C@H:3](Cl)[C@@:4]12Br>>C/[CH:1]=[C:4](Br)/[CH:2]=[CH:3]\Cl
broken C1–C2, C3–C4
ΔE -115 ± 2 kJ/mol

C[C@@H]1[C@H:1]2[C@H:2](Cl)[C@@:3]12Br>>C[C@@H]1[CH:1]=[C:2](Cl)[C@@H:3]1Br
broken C1–C3, C2–H4; formed C3–H4
ΔE -94 ± 2 kJ/mol